Calculated reactions (gas phase, electronic energies; products apart, ions in contact; closed-shell steps only; from a machine-learned potential)

CC(N)C(=C1[CH2:2][CH2:3]1)[CH3:1] → CC(N)C(C(=[CH2:2])[CH3:3])=[CH2:1] (rearrangement): broken C1–H4, C2–C3; formed C3–H4; Ea = 59.0 ± 2.1 kcal/mol   ΔE -17.7 ± 0.6 kcal/mol

CC(=C1C[CH2:1]1)[CH:2](C)[NH2:3] → C/C(C1=[CH:1]C1)=[CH:2]/C.[NH3:3] (loss of ammonia): broken C1–H4, C2–N3; formed N3–H4; Ea = 66.9 ± 0.6 kcal/mol   ΔE 26.8 ± 0.6 kcal/mol

CC(=C1CC1)[CH:1]([CH3:2])[NH2:3] → CC(=C1CC1)[CH:1]=[CH2:2].[NH3:3] (loss of ammonia): broken C1–N3, C2–H4; formed N3–H4; Ea = 71.1 ± 0.6 kcal/mol   ΔE 12.4 ± 0.6 kcal/mol

* * *

CC1=C(C)[C:1]([CH3:2])([Br:3])C[NH:4]C1 → CC1=C(C)[C:1](=[CH2:2])C[NH2+:4]C1.[Br-:3] (loss of bromide): broken C1–Br3, C2–H5; formed N4–H5; Ea = 40.9 ± 0.7 kcal/mol   ΔE 6.6 ± 0.8 kcal/mol

CC1=C(C)[CH2:4][NH:3][CH2:2][C:1]1(C)Br → CC(/C(C)=[C:1](\C)Br)=[CH2:4].[CH2:2]=[NH:3] (retro-[4+2] cycloaddition): broken C1–C2, N3–C4; Ea = 67.6 ± 0.7 kcal/mol   ΔE 41.5 ± 0.7 kcal/mol

CC1=[C:1](C)C(C)(Br)[CH2:2][NH:3][CH2:4]1 → CC([C@H:1](C)[C@@](C)(Br)[CH:2]=[NH:3])=[CH2:4] (rearrangement): broken C2–H5, N3–C4; formed C1–H5; Ea = 84.5 ± 0.7 kcal/mol   ΔE 15.9 ± 0.7 kcal/mol

CC1=[C:1](C)C[NH:4][CH2:3][C:2]1(C)Br → C/C([CH:1](C)C[N:4]=[CH2:3])=[C:2](\C)Br (rearrangement): broken C2–C3, N4–H5; formed C1–H5; Ea = 85.7 ± 0.7 kcal/mol   ΔE 22.7 ± 0.7 kcal/mol

CC1=[C:1](C)[CH2:3][NH:2]CC1(C)Br → C/C(C(C)(Br)C[N:2]=[CH2:3])=[CH:1]\C (rearrangement): broken C1–C3, N2–H4; formed C1–H4; Ea = 101.1 ± 2.1 kcal/mol   ΔE 22.3 ± 0.7 kcal/mol

CC1=C(C)[C:1](C)(Br)[CH2:2][NH:3]C1 → C/C(C[N:3]=[CH2:2])=C(\C)[CH:1](C)Br (rearrangement): broken C1–C2, N3–H4; formed C1–H4; Ea = 110.5 ± 0.7 kcal/mol   ΔE 21.8 ± 0.7 kcal/mol

* * *

CC(C)C(N=[CH2:1])=[NH:2] → CC(C)C1=N[CH2:1][NH:2]1 (ring closure (ring of 4)): formed C1–N2; Ea = 35.9 ± 0.5 kcal/mol   ΔE 8.6 ± 0.5 kcal/mol

C[CH:3]([C:2](=N)N=[CH2:1])[CH3:4] → C[CH:3]=[CH2:4].N=[C:2]=N[CH3:1] (loss of propene): broken C2–C3, C4–H5; formed C1–H5; Ea = 59.4 ± 0.5 kcal/mol   ΔE 22.0 ± 0.5 kcal/mol

C=[N:1]C(=N)[CH:2](C)C → C=[NH+:1]C([NH-])=[C:2](C)C ([1,3] hydrogen shift): broken C2–H3; formed N1–H3; Ea = 63.9 ± 0.5 kcal/mol   ΔE 39.9 ± 2.1 kcal/mol

C[CH:3](C)C(N=[CH2:1])=[NH:2] → C[C:3]1(C)/C(=N\[CH3:1])[NH:2]1 (rearrangement): broken C3–H4; formed C1–H4, N2–C3; Ea = 73.0 ± 0.5 kcal/mol   ΔE 22.9 ± 0.5 kcal/mol

CC(C(=N)[N:2]=[CH2:1])[CH3:3] → CC1C(=N)[NH:2][CH2:1][CH2:3]1 (rearrangement): broken C3–H4; formed C1–C3, N2–H4; Ea = 94.6 ± 0.5 kcal/mol   ΔE -21.2 ± 0.5 kcal/mol

* * *

C=C(C)N(/C=[C:2](\C=O)CC)[OH:1] → C=C(C)/[N+](=C/[CH:2](C=O)CC)[O-:1] ([1,4] hydrogen shift): broken O1–H3; formed C2–H3; Ea = 33.1 ± 0.8 kcal/mol   ΔE 5.7 ± 0.8 kcal/mol